Lowest calculated barriers found (gas phase, electronic energies; products apart; closed-shell steps only)

C=C1CC[C@H](C)[C@@H]1NN
→ C=CCC/C(C)=C/NN: activation energy 270 ± 3 kJ/mol; reaction energy 59 ± 3 kJ/mol
→ C=C1CCC(C)C1=N.N: activation energy 285 ± 3 kJ/mol; reaction energy -79 ± 3 kJ/mol  (loss of ammonia)
→ C=C(/C=N/N)CCCC: activation energy 392 ± 3 kJ/mol; reaction energy -1 ± 3 kJ/mol
→ CCC1CCC=C1NN: activation energy 527 ± 3 kJ/mol; reaction energy -30 ± 3 kJ/mol

O=C1CCC([SiH3])C1
→ OC1=CC([SiH3])CC1: activation energy 316 ± 2 kJ/mol; reaction energy 46 ± 2 kJ/mol  ([1,3] hydrogen shift)
→ OC1=CCC([SiH3])C1: activation energy 318 ± 2 kJ/mol; reaction energy 48 ± 2 kJ/mol  ([1,3] hydrogen shift)
→ O=CCCC1C[SiH2]1: activation energy 376 ± 9 kJ/mol; reaction energy 128 ± 2 kJ/mol
→ C=C(O)CC(=C)[SiH3]: activation energy 378 ± 9 kJ/mol; reaction energy 110 ± 2 kJ/mol